Isomers by computed energy, kJ/mol (gas phase, electronic energies; best shapes found; machine-learned potential)

| isomer | energy |
|---|---|
| CC(=O)[C@@H]1N[C@@](N)(CO)[SiH2]1 | 0 |
| CC(O)=C=NC(N)([SiH3])CO | 118 ± 3 |
| CC([O-])=C=[NH+]C(N)([SiH3])CO | 150 ± 3 |

---

| isomer | energy |
|---|---|
| BC1=C[C@@]2(N)N[C@@H]1CP2C | 0 |
| BC1=CC(=N)P(C)CC1N | 8 ± 3 |
| B/C(C=N)=C/C(=N)P(C)C | 80 ± 3 |
| B/C(=C/C=N)C1CP(C)N1 | 86 ± 3 |
| BC1=C=C(N)P(C)CC1N | 130 ± 3 |
| B[C@@H]1C=C([NH-])[P+](=C)C[C@@H]1N | 263 ± 9 |

---

| isomer | energy |
|---|---|
| CC1CCC=C1CCl | 0 |
| ClC[C@@]12CCC[C@@H]1C2 | 27 ± 2 |
| C[C@@]12CC[C@@H]1[C@@H]2CCl | 124 ± 2 |

---

| isomer | energy |
|---|---|
| C=C(OC)C1=C(C)C=CC1 | 0 |
| C=C(OC)C1=CCC=C1C | 4 ± 2 |
| C=C(OC)C1=C(C)CC=C1 | 5 ± 2 |
| C=[O+][C-](C)C1=CCC=C1C | 182 ± 2 |

---

| isomer | energy |
|---|---|
| C=C1N=CB(N)NC1=O | 0 |
| C=C1N=CB(N)N=C1O | 63 ± 3 |
| CC12N=CB(N)N1C2=O | 161 ± 3 |
| CC12N=C1B(N)NC2=O | 173 ± 3 |
| C=NC(=C)C(=O)/N=B/N | 211 ± 3 |
| NB1NC(=O)C2=NC1C2 | 239 ± 3 |

---

| isomer | energy |
|---|---|
| C=C1CC=C(C)C1(F)NC | 0 |
| C=C(C/C=C/C)/C(F)=N/C | 35 ± 3 |
| C=C1[C@@H]2C[C@]2(C)[C@]1(F)NC | 120 ± 3 |

---

| isomer | energy |
|---|---|
| COCC(C)C=C=S | 0 |
| COCC(C)C#CS | 53 ± 2 |
| CO/C(S)=C1\CC1C | 54 ± 2 |
| COCC1C/C1=C/S | 65 ± 2 |
| COC/C(C)=C/[C]S | 157 ± 2 |

---

| isomer | energy |
|---|---|
| CC[C@@H]1C[C@@H](C)NS1 | 0 |
| CCC(=S)CC(C)N | 15 ± 2 |
| C/C=C(\S)CC(C)N | 26 ± 2 |
| CC/C(S)=C/C(C)N | 28 ± 2 |

---

| isomer | energy |
|---|---|
| C#C[C@@](C)(CC)[C@H](C)C=O | 0 |
| C#CC(C)(CC)C(=C)CO | 50 ± 2 |
| C#C[C@@](C)(CC)[C@@]1(C)CO1 | 76 ± 2 |
| C#C[C@@](C)(CC)[C@@]1(C)[CH-][OH+]1 | 353 ± 2 |

---

| isomer | energy |
|---|---|
| FC(Cl)N=C1C=C1 | 0 |
| F/C(Cl)=N/C1=CC1 | 8 ± 2 |
| C=C[C]/N=C(/F)Cl | 37 ± 2 |